Reactions found by calculation (electronic energies, gas phase; reactants and products apart; ±0.03 eV)

reactant: C[C:2]1([Si:3](C)(C)[CH3:4])C[OH+:1]1
product: C[C:2]1([CH3:4])C[OH+:1][Si:3]1(C)C
bonds: broken O1–C2, Si3–C4; formed O1–Si3, C2–C4
barrier: 0.48 eV
reaction energy: -1.68 eV

reactant: C[C:3]1([Si:4](C)(C)C)[CH2:1][OH+:2]1
product: C[C:3]([CH2:1][Si:4](C)(C)C)=[OH+:2]
bonds: broken C1–O2, C3–Si4; formed C1–Si4
barrier: 1.17 eV
reaction energy: -1.71 eV

* * *

reactant: CC[Si](C)(CC)[CH:2]([BH2:1])[CH3:3]
product: CC[Si](C)(CC)[CH2:2][CH2:3][BH2:1]
bonds: broken B1–C2, C3–H4; formed B1–C3, C2–H4
barrier: 1.76 eV
reaction energy: 0.22 eV

reactant: CC[Si](CC)([CH:2](C)[BH2:1])[CH3:3]
product: CC[Si](CC)([CH2:2]C)[CH2:3][BH2:1]
bonds: broken B1–C2, C3–H4; formed B1–C3, C2–H4
barrier: 3.04 eV
reaction energy: -0.03 eV

reactant: B[CH:1](C)[Si:2](CC)(CC)[CH3:3]
product: B[C:1](C)=[Si:2](CC)CC.[CH4:3]
bonds: broken C1–H4, Si2–C3; formed C3–H4
barrier: 3.08 eV
reaction energy: 1.68 eV

reactant: B[CH:1](C)[Si:2](CC)(CC)[CH3:3]
product: B[CH2:1]C.CC[Si:2](CC)=[CH2:3]
bonds: broken C1–Si2, C3–H4; formed C1–H4
barrier: 3.89 eV
reaction energy: 2.48 eV

reactant: BC(C)[Si:1](C)(CC)[CH2:2][CH3:3]
product: B[C@@H](C)[Si@@H:1](C)CC.[CH2:2]=[CH2:3]
bonds: broken Si1–C2, C3–H4; formed Si1–H4
barrier: 3.98 eV
reaction energy: 1.46 eV

reactant: BC(C)[Si:1](CC)([CH3:2])[CH2:3]C
product: BC(C)[Si:1](CC)=[CH2:2].C[CH3:3]
bonds: broken Si1–C3, C2–H4; formed C3–H4
barrier: 4.06 eV
reaction energy: 2.13 eV

* * *

reactant: N1SC([CH3:1])=[N:2]1.S=C1SC1=[C:4]=[CH2:3]
product: S=C1S/C1=[CH:4]/[CH2:3][N:2]1NSC1=[CH2:1]
bonds: broken C1–H5; formed N2–C3, H5–C4
barrier: 1.63 eV
reaction energy: -0.76 eV